Easiest reactions found, calculated (gas phase, electronic energies; products apart; from a machine-learned potential)

Reactant: CN/C(C)=C(O)/N=C(\C)N
Product: CN/C(C)=C(\O)NC(C)=N
Barrier: 1.88 ± 0.03 eV
Reaction energy: 0.01 ± 0.03 eV

Reactant: CN/C(C)=C(O)/N=C(\C)N
Product: C=C(NC)/C(O)=N\C(C)N
Barrier: 2.02 ± 0.03 eV
Reaction energy: 0.13 ± 0.03 eV

Reactant: CN/C(C)=C(O)/N=C(\C)N
Product: C=C(N)/N=C(/O)C(C)NC
Barrier: 2.19 ± 0.03 eV
Reaction energy: 0.11 ± 0.03 eV

Reactant: CN/C(C)=C(O)/N=C(\C)N
Product: C=C(N)N=C=C(C)NC.O
Barrier: 2.56 ± 0.03 eV
Reaction energy: 1.65 ± 0.03 eV

* * *

Reactant: C1=CN2CC2=NCS1
Product: C=C1N=CC=[S+]C[N-]1
Barrier: 0.84 ± 0.09 eV
Reaction energy: 0.70 ± 0.11 eV

Reactant: C1=CN2CC2=NCS1
Product: C=N[C@@]12CN1[C@H]2C=S
Barrier: 1.67 ± 0.03 eV
Reaction energy: 0.90 ± 0.02 eV

* * *

Reactant: CC(C)[C@@]1(Cl)C[C@@]1(N)Br
Product: Br.CC(C)C1(Cl)CC1=N
Barrier: 1.46 ± 0.03 eV
Reaction energy: 1.24 ± 0.03 eV

Reactant: CC(C)[C@@]1(Cl)C[C@@]1(N)Br
Product: C=C(C(=N)Br)C(C)C.Cl
Barrier: 1.49 ± 0.03 eV
Reaction energy: 0.13 ± 0.03 eV

Reactant: CC(C)[C@@]1(Cl)C[C@@]1(N)Br
Product: C=C(N)C(Cl)(Br)C(C)C
Barrier: 1.68 ± 0.03 eV
Reaction energy: -0.33 ± 0.03 eV

Reactant: CC(C)[C@@]1(Cl)C[C@@]1(N)Br
Product: CC(C)C(Cl)CC(=N)Br
Barrier: 2.56 ± 0.09 eV
Reaction energy: -0.67 ± 0.03 eV

Reactant: CC(C)[C@@]1(Cl)C[C@@]1(N)Br
Product: CC(C)=C1CC1(N)Br.Cl
Barrier: 2.80 ± 0.03 eV
Reaction energy: 1.03 ± 0.03 eV

Reactant: CC(C)[C@@]1(Cl)C[C@@]1(N)Br
Product: CC(C)C1=CC1(N)Br.Cl
Barrier: 2.93 ± 0.03 eV
Reaction energy: 1.45 ± 0.03 eV